Easiest reactions found, calculated (gas phase, no zero-point energy; relative to separate molecules; ±3 kJ/mol)

# C/C(Cl)=C(/N)Br.C1=NOCC1
→ C[C@@](Cl)(C(=N)Br)[C@H]1CCON1: activation energy 117 kJ/mol, ΔE = -57 kJ/mol
→ C=C(Cl)C(N)(Br)N1CCCO1: activation energy 164 kJ/mol, ΔE = -16 kJ/mol
→ C[C@@H](Cl)[C@@](N)(Br)N1C=CCO1: activation energy 168 kJ/mol, ΔE = -23 kJ/mol
→ CC(Cl)(C(=N)Br)N1CCCO1: activation energy 169 kJ/mol, ΔE = -43 kJ/mol
→ C/C(Cl)=C(\Br)NC1CCON1: activation energy 210 kJ/mol, ΔE = -16 kJ/mol